Easiest reactions found, calculated (gas phase, no zero-point energy; products apart; ±0.5 kcal/mol)

C#CCC(=O)COP(=O)(OC)OC

| product | reaction energy (kcal/mol) | barrier (kcal/mol) |
|---|---|---|
| C#CCC1=COP(O)(OC)(OC)O1 | 19 | 43 |
| COP(=O)(OC)OCc1ccco1 | -30 | 64 |

S=C1OC2(CN2)O1

| product | reaction energy (kcal/mol) | barrier (kcal/mol) |
|---|---|---|
| O=C1CN1.O=C=S | -22 | 29 |

CC(O)CC(=O)C=C=O

| product | reaction energy (kcal/mol) | barrier (kcal/mol) |
|---|---|---|
| C=C(O)C=C=O.CC=O | 31 | 42 |
| CC1CC(=O)CC(=O)O1 | -22 | 46 |
| CC(O)CC(O)=C=C=O | 21 | 54 |
| C[C@@H](O)[C@@H]1O/C1=C/C=O | 34 | 65 |
| CC(O)/C=C(/O)C=C=O | 19 | 67 |
| CC(O)/C=C(\O)C=C=O | 21 | 70 |
| C=CCC(=O)C=C=O.O | 19 | 74 |
| CC1CC(O)=CC(=O)O1 | -19 | 75 |
| CC(=O)C=C=O.CC=O | 16 | 92 |